Computed reactions and their energies (gas phase, electronic energies; products apart; machine-learned potential, ±0.7 kcal/mol)

C[C:2](N=[CH2:1])(C1CC1)[O:3][CH2:4]F>>C/[C:2](=N/[CH3:1])C1CC1.F[CH:4]=[O:3]
broken C2–O3, C4–H5; formed C1–H5
energy change -1.8 kcal/mol

C[C:2](N=[CH2:1])(C1CC1)[O:3][CH2:4][F:5]>>C/[C:2](=N\[CH2:1][F:5])C1CC1.[O:3]=[CH2:4]
broken C2–O3, C4–F5; formed C1–F5
energy change 15.2 kcal/mol

CC(OCF)(C1C[CH2:3]1)[N:2]=[CH2:1]>>C[C@]1(OCF)[C@H]2C[C@H:3]2[CH2:1][NH:2]1
broken C3–H4; formed C1–C3, N2–H4
energy change -14.6 kcal/mol